Isomers by computed energy, kJ/mol (electronic energies, gas phase; best shapes found; machine-learned potential, ±2 kJ/mol)

O=C=C1C/C1=C/Cl  0
O=C1CC1=C=CCl  75
O=C1[C@@]23C[C@@]12[C@H]3Cl  84
O=C1C2=C(C2)C1Cl  203